Computed reactions, easiest found (gas phase, no zero-point energy; products apart; closed-shell steps only; ±0.4 kcal/mol)

reaction, barrier, reaction energy (kcal/mol)
CC1C=C(C(=S)OO)S1 -> C/C=C/C(=S)C(=S)OO | 25.5 | -0.9
CCO[SiH2]NO -> CCO[SiH](N)O | 45.8 | -88.9
CCO[SiH2]NO -> C=C.ON[SiH2]O | 67.9 | 15.7
CCO[SiH2]NO -> CC[OH+][SiH2][N-]O | 69.1 | 63.8
CCO[SiH2]NO -> CC=O.ON[SiH3] | 70.5 | 47.0
CCO[SiH2]NO -> CCO[SiH]=N.O | 72.8 | -11.9